Easiest reactions found, calculated (electronic energies, gas phase; closed-shell steps only)

reactant: CN1SC[C@@H]2CCO[C@@]21C
product: CN[C@@]1(C)OCC[C@H]1C=S
barrier: 260 ± 3 kJ/mol
reaction energy: 30 ± 3 kJ/mol

reactant: CN1SC[C@@H]2CCO[C@@]21C
product: C=N[C@@]1(C)OCC[C@H]1CS
barrier: 275 ± 9 kJ/mol
reaction energy: 15 ± 3 kJ/mol

reactant: CN1SC[C@@H]2CCO[C@@]21C
product: CC1=[N+](C)SCC1CC[O-]
barrier: 277 ± 3 kJ/mol
reaction energy: 275 ± 3 kJ/mol

reactant: CN1SC[C@@H]2CCO[C@@]21C
product: C=C1OCCC1CSNC
barrier: 296 ± 3 kJ/mol
reaction energy: 63 ± 3 kJ/mol

reactant: CN1SC[C@@H]2CCO[C@@]21C
product: C=NSC[C@@H]1CCO[C@H]1C
barrier: 338 ± 9 kJ/mol
reaction energy: 55 ± 3 kJ/mol

reactant: CN1SC[C@@H]2CCO[C@@]21C
product: C=C1CCOC1(C)N(C)S
barrier: 405 ± 3 kJ/mol
reaction energy: 79 ± 3 kJ/mol

reactant: C[C@@H]1O[C@@H]1C(=O)[C@H]1CO1
product: CCC(=O)C(=O)C1CO1
barrier: 250 ± 8 kJ/mol
reaction energy: -98 ± 2 kJ/mol

reactant: C[C@@H]1O[C@@H]1C(=O)[C@H]1CO1
product: C=C[C@H](O)C(=O)[C@H]1CO1
barrier: 252 ± 2 kJ/mol
reaction energy: -52 ± 2 kJ/mol

reactant: CC1=[N+]=C[C@@H]2[BH2-][C@H]12
product: CC1=NC[C@@H]2B[C@H]12
barrier: 127 ± 2 kJ/mol
reaction energy: 71 ± 2 kJ/mol

reactant: CC1=[N+]=C[C@@H]2[BH2-][C@H]12
product: C[C@H]1N=C[C@@H]2B[C@@H]21
barrier: 133 ± 2 kJ/mol
reaction energy: 82 ± 2 kJ/mol